Easiest reactions found, calculated (gas phase, electronic energies; reactants and products apart; closed-shell steps only)

From NCc1ccc(CF)cc1

| product | barrier (kJ/mol) | reaction energy (kJ/mol) |
|---|---|---|
| C=N.FCc1ccccc1 | 381 ± 9 | 95 ± 3 |

From C[C@H](CF)[C@H](C)C1=[O+][BH2-]1

| product | barrier (kJ/mol) | reaction energy (kJ/mol) |
|---|---|---|
| C[C@@H]([C@H](C)CF)[C@@H]1BO1 | 172 ± 3 | -71 ± 3 |
| BC(=O)C(C)C(=C)C.F | 265 ± 3 | 38 ± 3 |
| C=C(C)C(C)C1=[O+][BH2-]1.F | 265 ± 3 | 48 ± 3 |
| B/C(O)=C(/C)C(C)CF | 281 ± 3 | 0 ± 3 |

From C/C=C(\N=N)C(C)C(=O)P

| product | barrier (kJ/mol) | reaction energy (kJ/mol) |
|---|---|---|
| C/C=C1/C(C)C(=O)[PH2]2NN12 | 169 ± 3 | 103 ± 3 |
| C=C/C(=N\N)C(C)C(=O)P | 182 ± 3 | -13 ± 3 |
| C/C=C(\N=N)C(C)C(O)=P | 236 ± 3 | 18 ± 3 |
| C/C=C1\[N-][NH2+]CC1C(=O)P | 266 ± 3 | 82 ± 3 |
| C/C=C\C(C)C(=O)P.N#N | 296 ± 3 | -205 ± 3 |

From O=C(O)c1ccc(O)cc1

| product | barrier (kJ/mol) | reaction energy (kJ/mol) |
|---|---|---|
| O=C=O.Oc1ccccc1 | 302 ± 2 | -5 ± 2 |
| O=C1C=CC(C(=O)O)=CC1 | 304 ± 2 | 83 ± 2 |
| O=C1OC12C=CC(O)=CC2 | 319 ± 2 | 252 ± 2 |

From CN[C@](O)(CO)[C@@H](C)F

| product | barrier (kJ/mol) | reaction energy (kJ/mol) |
|---|---|---|
| CC(F)C(=O)CO.CN | 181 ± 3 | 53 ± 3 |

From C[Si](C)(C)c1ccc([N+](=O)[O-])cc1

| product | barrier (kJ/mol) | reaction energy (kJ/mol) |
|---|---|---|
| C[Si](C)(C)c1ccc(ON=O)cc1 | 270 ± 4 | 8 ± 4 |

From CCC#CC(C)(C)OCN

| product | barrier (kJ/mol) | reaction energy (kJ/mol) |
|---|---|---|
| CCC=C=C(C)C.NC=O | 177 ± 3 | -52 ± 3 |
| CC=C=C=C(C)C.NCO | 293 ± 3 | 80 ± 3 |
| CCC1=CC(C)(C)OCN1 | 327 ± 9 | -147 ± 3 |

From COC(CF)(CCN)NO

| product | barrier (kJ/mol) | reaction energy (kJ/mol) |
|---|---|---|
| CO.NCC/C(CF)=N/O | 227 ± 3 | 13 ± 3 |
| COC(F)(CCN)CNO | 261 ± 3 | -25 ± 3 |
| COC(O)(CCN)NCF | 301 ± 9 | -188 ± 3 |
| CO/C(=C/CN)CF.NO | 330 ± 3 | 102 ± 3 |
| CF.CO/C(CCN)=N\O | 402 ± 3 | 39 ± 3 |

From C[SiH]1SC1=S.ClCC1CCO1

| product | barrier (kJ/mol) | reaction energy (kJ/mol) |
|---|---|---|
| C[Si@]([S-])(C=S)[O+]1CC[C@H]1CCl | 88 ± 3 | -144 ± 3 |

From CC1COCC/C1=N\C=N

| product | barrier (kJ/mol) | reaction energy (kJ/mol) |
|---|---|---|
| N/C=N\[C@]12CCOC[C@H]1C2 | 208 ± 3 | 43 ± 3 |
| C[C@H]1[C@@H]2OCC[C@]12/N=C\N | 223 ± 3 | 53 ± 3 |
| C[C@H]1[C@H]2OCC[C@@]12/N=C\N | 228 ± 3 | 59 ± 3 |
| C#N.CC1COCCC1=N | 250 ± 3 | 36 ± 3 |
| C=COCC(C)/C=N/C=N | 283 ± 3 | 86 ± 3 |
| C=C(C)/C(CCO)=N/C=N | 292 ± 3 | 41 ± 3 |
| CC1=C(NC=N)CCOC1 | 299 ± 3 | -3 ± 3 |
| C=C(N=C=N)C(C)COC | 377 ± 3 | 75 ± 3 |

From CCC1=C=CC(OC)=C1

| product | barrier (kJ/mol) | reaction energy (kJ/mol) |
|---|---|---|
| C/C=C1\C=CC(OC)=C1 | 118 ± 9 | -287 ± 8 |
| CCC1=CC(OC)=C=C1 | 247 ± 9 | 1 ± 8 |

From Nc1ccc(-c2ccc(N)cc2)cc1

| product | barrier (kJ/mol) | reaction energy (kJ/mol) |
|---|---|---|
| N=C1C=CC(c2ccc(N)cc2)=CC1 | 341 ± 4 | 115 ± 4 |